Calculated relative energies of isomers, kcal/mol (gas phase, electronic energies; best shapes found; ±0.6 kcal/mol)

O=C=C=C1CS[SiH]1F  0.0
O=C=C=C(F)[SiH]1CS1  51.7
OC#CC1(F)C[S+]=[Si-]1  74.6
[O-]C#C/C(F)=[Si]1/C[SH+]1  77.7
OC1=C=C(F)[Si@H]2S[C@@H]12  82.2

---

C[SiH2]O[SiH2]NC(C)C  0.0
CCCO[SiH](C)N[SiH3]  16.5
C[SiH2]OCC(C)N[SiH3]  50.1

---

C/C=C/C(N)(O)O  0.0
CC[C@H]1O[C@]1(N)O  13.2
CCC1NC1(O)O  15.8

---

C=CC(F)C(=O)S  0.0
C=CC(F)C(O)=S  3.8
C=CC(F)(S)C=O  11.6
C=C/C(F)=C(\O)S  15.2